Lowest calculated barriers found (electronic energies, gas phase; products apart; closed-shell steps only)

product, barrier, reaction energy (kJ/mol)

**CCC(=O)C1NC(Cl)=NC1=O**
CC=C=O.Oc1c[nH]c(Cl)n1	220 ± 3	142 ± 3
CCC(=O)c1[nH]c(Cl)[nH+]c1[O-]	288 ± 3	15 ± 3
CCC(=O)C1N=C=NC1=O.Cl	341 ± 3	333 ± 3
O=C1CC[C@@]2(O)N=C(Cl)N[C@@H]12	381 ± 9	13 ± 3
**CSC1=C(C)C=CCCC1**
C.C=C1C=CCCCC1=S	273 ± 9	67 ± 3
C=CC/C(C)=C(\C=C)SC	284 ± 3	83 ± 3
C=S.CC1=CCCCC=C1	307 ± 9	117 ± 3
CC1=CCCCCC12CS2	315 ± 3	-10 ± 3
**C[C@@]12CSC[C@]1(C)O2**
CC1(C)CSCC1=O	246 ± 9	-78 ± 2
CC1=CSCC1(C)O	255 ± 2	-45 ± 2
C=C1CSCC1(C)O	255 ± 2	-19 ± 2
C/C=C/SCC(C)=O	282 ± 2	0 ± 2
CC(=O)C1(C)CSC1	297 ± 9	-12 ± 2
C[C@]1(O)[C@H]2SC[C@]21C	355 ± 9	76 ± 2
**C=C(OC)C(=O)CN**
COC1=C(CN)OC1	274 ± 2	145 ± 2
C=N.COC(C)=C=O	287 ± 2	175 ± 2
CCC(=O)C(=O)CN	318 ± 2	-76 ± 2
C=C=C(O)CN.C=O	328 ± 3	167 ± 2
C#CC(=O)CN.CO	330 ± 2	158 ± 2
**C#C/C(C)=C1\CCNSS1**
C=C=C(C)C(=S)C/C=[NH+]\[S-]	296 ± 9	71 ± 3
C#C/C(C)=C(\C)SSN=C	422 ± 3	67 ± 3
**CC#CC1(CC)[BH2-][SH+]1**
CC#CC(BS)CC	102 ± 2	-108 ± 2
CC#CC1(CC)BS1.[H][H]	120 ± 2	67 ± 2
C=C=C=C([BH2-][SH2+])CC	227 ± 2	95 ± 2
C=C.CC=C=C1[BH2-][SH+]1	265 ± 2	142 ± 3
**CB(C)N[C@@]1(C)C[C@@H]1C**
CCCC(C)=NB(C)C	362 ± 3	-20 ± 3
C.CB(C)/N=C1\CC1C	503 ± 3	157 ± 3
**FC1NCBCO1**
B1CN=COC1.F	144 ± 2	50 ± 2
OCBC/N=C\F	279 ± 2	52 ± 2
OCBC/N=C/F	287 ± 2	57 ± 2